Isomers, calculated energies in kcal/mol (gas phase, no zero-point energy; best shapes found; machine-learned potential, ±0.6 kcal/mol)

C=C/N=C\Cl < C=N/C=C/Cl < ClC1C=NC1 < Cl[C@@H]1[C@H]2CN12
0, 6, 12, 32

---

CC1C=C(CSC(=S)Cl)OC1 < C=C1OC[C@@H](C)[C@@H]1SC(=S)Cl < C=C1OC[C@H]2C[C@@](S)(Cl)S[C@H]12 < C=C=C(SC(=S)Cl)C(C)CO
0, 2, 3, 28

---

NSC1=CCCC1=S < C=CCC(=C=S)SN < NSC(=C=S)C1CC1
0, 29, 34

---

CS/C=C1/CCCC[SiH2]1 < C=CC[SiH2]C(=C)CSC < C=[S+][CH-]C1CCCC[SiH2]1
0, 19, 36

---

FC1ON=C(Cl)C2=C1C2 < O=N/C(Cl)=C1/C/C1=C\F < O=N/C(Cl)=C1/C/C1=C/F < FC1=C2CC2=C(Cl)NO1
0, 4, 6, 13

---

C[C@@H]1OOC(=O)[C@H](N)O1 < N[C@@H]1O[C@@H](OO)CC1=O < N[C@@H]1O[C@@H]2C[C@@]1(O)OO2 ≈ N=C[C@@]1(O)C[C@@H](O)OO1 < NC1=C(O)CC(OO)O1
0, 5, 6, 6, 14